Calculated reactions, lowest barriers found (gas phase, electronic energies; reactants and products apart; closed-shell steps only)

product, barrier, reaction energy (kcal/mol)

Reactions of CO[C@]1(C)C(=S)[C@@H]1C
C/C=C1\SC1(C)OC	8.4 ± 0.6	-14.9 ± 0.6
C/C=C1/SC1(C)OC	23.6 ± 0.6	-15.4 ± 0.6
C/C=C(\C)C(=S)OC	54.7 ± 0.6	-34.9 ± 0.6
CO/C(C)=C(\C)C=S	58.1 ± 0.6	-24.1 ± 0.6

Reactions of CN/C(OC)=C(\C)CN
CNC(=O)C(C)(C)CN	52.2 ± 2.1	-41.6 ± 0.6
CN=C=C(C)CN.CO	59.4 ± 0.6	+22.9 ± 0.6

Reactions of NC1CNCC1=C=O
N=CCNCC#CO	49.8 ± 0.6	+41.8 ± 0.6
C=NCC(N)C=C=O	64.5 ± 0.6	+11.2 ± 0.6
N.O=C=C1C=CNC1	73.2 ± 0.6	+11.6 ± 0.6
O=C1N[C@H]2CNC[C@H]12	81.0 ± 0.6	+16.5 ± 0.6
OC1=C2CNCC2N1	81.8 ± 0.6	+24.6 ± 0.6
CNCC(=C=O)C=N	96.3 ± 0.6	+5.9 ± 0.6
C=NCC(=C=O)CN	100.0 ± 0.6	+13.2 ± 0.6

Reactions of C=C1PC1(C)C.CC1=CC1(C)F
CC1(C)P=C1C[C@]1(C)C[C@]1(C)F	26.6 ± 0.8	-42.1 ± 0.8
C=C1[C@H](C[C@@H]2PC2(C)C)[C@@]1(C)F	33.6 ± 0.9	-34.7 ± 0.8

Reactions of CCN1N=C1N=C=NC
CN=C=NC1=NCCN1	37.0 ± 2.1	-61.9 ± 0.6
CCN(C#N)N(C)C#N	37.9 ± 0.7	-29.9 ± 0.6
C=C.CN=C=NC1=NN1	45.2 ± 0.7	+24.4 ± 0.6
C=[N+]=C=N/C([NH-])=N\CC	50.7 ± 2.1	+13.0 ± 2.1
C=C.CN=C=NC1N=N1	53.4 ± 0.6	+10.1 ± 0.7
C/C=N/C(=N)N=C=NC	65.4 ± 0.7	-48.9 ± 0.6
C/C=[N+]1/[N-]C1N=C=NC	71.1 ± 0.6	+11.1 ± 0.6

Reactions of C=C1O[C@H](C)[Si@H]1NC
C=C[SiH](NC)C(C)=O	55.9 ± 0.6	-13.8 ± 0.6
C=C[SiH](NC)C(=C)O	59.9 ± 0.6	-7.3 ± 0.6

Reactions of OC1CCC=C(Br)S1
O=CCCCC(=S)Br	37.6 ± 0.6	+6.9 ± 0.6
C=CC(=S)Br.C=CO	48.5 ± 0.6	+38.2 ± 0.6
O=CCC/C=C(\S)Br	50.6 ± 0.6	+12.7 ± 0.6
O/C=C/C/C=C(\S)Br	60.4 ± 0.6	+22.4 ± 0.6
O/C=C/CCC(=S)Br	69.1 ± 0.6	+15.5 ± 0.6
OC1CCC=C1SBr	72.0 ± 0.6	+0.7 ± 0.6
CC/C=C(/Br)SC=O	91.9 ± 0.6	+9.0 ± 0.6
C=C/C=C(/Br)SCO	92.2 ± 2.1	+20.9 ± 0.6

Reactions of O=C1CC(F)OCN1
OC1=NCOC(F)C1	43.6 ± 0.6	+6.4 ± 0.6
F.O=C1C=COCN1	58.4 ± 0.6	+14.4 ± 0.6
O=CCC(=O)NCF	64.2 ± 0.6	+4.5 ± 0.6
C=NC(=O)CC(O)F	72.5 ± 0.6	+15.4 ± 0.6
O=C(/C=C/F)NCO	77.7 ± 0.6	+13.3 ± 0.6
NCOC(F)C=C=O	79.0 ± 0.6	+32.5 ± 0.6
N=COC(F)CC=O	86.1 ± 0.6	+23.2 ± 0.6
CC(F)OCN=C=O	103.6 ± 0.6	+8.6 ± 0.6

Reactions of C=C=C=C1CN1.CC1CCP1
CC(=C=C1CN1)P1CCC1C	30.3 ± 2.1	-38.1 ± 0.8

Reactions of C=C(Cl)C(=O)S.CN1OC1=C=N
C=C(Cl)C(=S)O/C(N)=C1\ON1C	11.3 ± 0.8	-27.5 ± 0.8

Reactions of NC(=O)C#C/N=C1/CO1
C=O.[C-]#[N+]C#CC(N)=O	38.6 ± 0.7	+11.7 ± 0.6
C#C/N=C1/CO1.N=C=O	68.1 ± 0.7	+15.8 ± 0.6

Reactions of OC1(F)OC=NO1
O=CNOC(=O)F	33.1 ± 0.5	-2.5 ± 0.5
F.O=c1ocno1	33.3 ± 0.5	-2.9 ± 0.5
N=C=O.O=C(O)F	41.7 ± 0.5	-44.9 ± 0.5
O=C(F)O/C=N\O	45.4 ± 0.5	+3.3 ± 0.5
O=NCOC(=O)F	65.3 ± 0.5	+17.8 ± 0.5